Calculated reactions, lowest barriers found (gas phase, electronic energies; products apart; closed-shell steps only; from a machine-learned potential)

# N[C@H]1O[C@@](O)(F)C1=O

| product | barrier (kcal/mol) | reaction energy (kcal/mol) | kind |
|---|---|---|---|
| F.N=CC(=O)C(=O)O | 18.8 ± 0.6 | -7.5 ± 0.6 | loss of hydrogen fluoride |
| NC(O)C(=O)C(=O)F | 31.6 ± 0.6 | -12.4 ± 0.6 |  |
| NC=O.O[C]F.[C-]#[O+] | 54.0 ± 0.6 | 30.4 ± 0.6 |  |
| N=CC(=O)C(O)(O)F | 58.8 ± 0.6 | -9.7 ± 0.6 |  |


# C=C(P)C(N)C(C)C

| product | barrier (kcal/mol) | reaction energy (kcal/mol) | kind |
|---|---|---|---|
| CC(C)[C@H](N)[C@H]1CP1 | 55.2 ± 2.1 | -3.8 ± 0.6 |  |
| C/C(P)=C/N.C=CC | 57.7 ± 0.6 | 17.8 ± 0.6 | loss of propene |
| C=C(P)C=N.CCC | 101.0 ± 0.6 | 16.5 ± 0.6 |  |